Calculated relative energies of isomers, kJ/mol (gas phase, no zero-point energy; best shapes found; from a machine-learned potential, ±3 kJ/mol)

BN=C/C=C/c1ccco1 < BN=C=CCc1ccco1 < [BH3-][N+]#C/C=C/c1ccco1 < [BH2-]1N/C1=C\C=C1\C=CC=[O+]1
0, 52, 87, 133

---

NCC1(Cl)C=NCC1 < NC[C@H]1C=NC[C@H]1Cl < Cl[C@]12CCN[C@H]1NC2 < [C-]#[N+]CCC(Cl)CN
0, 12, 51, 68